[R]C1C=CCC1 with phosphaethene (addition): calculated barriers for 7 substituents R (electronic energies, gas phase; relative to separate molecules; lowest routes found; ±3 kJ/mol)

R = carboxy: C=P.O=C(O)C1C=CCC1 → C=P[C@@H]1CCC[C@H]1C(=O)O

barrier, kJ/mol
C=P.COCC1C=CCC1 → C=P[C@@H]1CCC[C@H]1COC: 133
C=P.N#CC1C=CCC1 → C=P[C@@H]1CCC[C@H]1C#N: 128
C=P.ClCC1C=CCC1 → C=P[C@@H]1CCC[C@H]1CCl: 120
C1=CC(c2ccncc2)CC1.C=P → C=P[C@@H]1CCC[C@H]1c1ccncc1: 122
C=P.O=C(O)C1C=CCC1 → C=P[C@@H]1CCC[C@H]1C(=O)O: 124
C=P.C[Si](C)(C)C1C=CCC1 → C=P[C@@H]1CCC[C@H]1[Si](C)(C)C: 134
C=P.N#CCC1C=CCC1 → C=P[C@@H]1CCC[C@H]1CC#N: 136